Computed barriers and reaction energies (gas phase, no zero-point energy; relative to the pair in contact; products in contact; machine-learned potential, ±4 kJ/mol)

N#Cc1cc[c:1]([N+:2](=O)[O-])cc1.[Cl-:3] → N#Cc1cc[c:1]([Cl:3])cc1.O=[N:2][O-] (substitution at carbon): broken C1-N2; formed C1-Cl3; barrier 92 kJ/mol   ΔE = 60 kJ/mol